Calculated barriers (gas phase, electronic energies; machine-learned potential)

Reactions of C#COCCC(C)S

| product | barrier (eV) | kind |
|---|---|---|
| C=C=O.C=CC(C)S | 1.43 ± 0.02 | loss of ketene |
| CC1CCO[C]CS1 | 1.85 ± 0.09 |  |
| CC(S)CCC=C=O | 2.89 ± 0.02 | [1,3] shift of a group |
| SC1CC[C]OCC1 | 3.01 ± 0.09 |  |
| C=C.CC(S)C=C=O | 3.43 ± 0.02 | loss of ethylene |
| C.C#COCCC=S | 3.61 ± 0.02 | loss of methane |
| C#COCC.CC=S | 3.66 ± 0.02 |  |

---

Reactions of CC1SC1=C=O

| product | barrier (eV) | kind |
|---|---|---|
| C/C=C1/SC1=O | 1.01 ± 0.09 | [1,3] shift of a group |
| C=CSC#CO | 2.92 ± 0.02 |  |

---

Reactions of C=C(OC)C1C=CC1

| product | barrier (eV) | kind |
|---|---|---|
| C=C/C=C/C(=C)OC | 1.29 ± 0.01 | ring opening |
| CO[C@]12C[C@@H]3C[C@H]1[C@@H]32 | 2.65 ± 0.02 |  |
| CO[C@]1(C)[C@H]2C=C[C@H]21 | 3.36 ± 0.09 |  |
| C#COC.C1=CCC1 | 3.57 ± 0.02 |  |